Calculated reactions, lowest barriers found (gas phase, no zero-point energy; products apart; closed-shell steps only; machine-learned potential, ±0.7 kcal/mol)

CC=C=NC(C)C(=O)NN
  CCC1=NC(C)C(=O)N1N   energy change -33.1 kcal/mol, Ea = 41.9 kcal/mol
  CC=C=NCC.NN=C=O   energy change 29.7 kcal/mol, Ea = 89.5 kcal/mol